Calculated barriers for different R in [R]C1CN1 with methyl vinyl ether (addition) (gas phase, electronic energies; relative to separate molecules; lowest routes found; machine-learned potential, ±3 kJ/mol)

R = trimethylsilyl: C=COC.C[Si](C)(C)C1CN1 → CO[C@@H](C)N1C[C@H]1[Si](C)(C)C

barrier, reaction energy (kJ/mol)
- trimethylsilyl  205  -96
- mercapto  209  -94
- H  214  -93
- allyl  223  -93
- chloromethyl  223  -92
- methyl  223  -93
- methylthio  225  -86